Easiest reactions found, calculated (electronic energies, gas phase; reactants and products apart)

Reactions of C#Cc1ccco1.O=[O+][O-]

| product | reaction energy (eV) | barrier (eV) |
|---|---|---|
| C#CC1=C[C@@H]2OOO[C@@H]2O1 | -1.97 ± 0.06 | 0.17 ± 0.06 |
| C#C[C@@]12OC=C[C@@H]1OOO2 | -1.74 ± 0.05 | 0.35 ± 0.05 |
| C1=C(c2ccco2)OOO1 | -2.73 ± 0.03 | 0.36 ± 0.03 |

Reactions of N#Cc1ccco1.O=COO

| product | reaction energy (eV) | barrier (eV) |
|---|---|---|
| N#CC(=O)/C=C\C=O.O=CO | -2.00 ± 0.03 | 0.96 ± 0.03 |
| N#C[C@@H]1C=C[C@@H](C(=O)OO)O1 | -0.12 ± 0.03 | 2.27 ± 0.03 |

Reactions of O=C(O)c1ccco1.O=COO

| product | reaction energy (eV) | barrier (eV) |
|---|---|---|
| O=C(OC(O)OO)c1ccco1 | 0.07 ± 0.02 | 0.74 ± 0.02 |
| O=C/C=C\C(=O)C(=O)O.O=CO | -2.00 ± 0.02 | 0.88 ± 0.02 |
| O=COO[C@@H]1C=CO[C@H]1C(=O)O | 0.18 ± 0.02 | 2.32 ± 0.02 |
| O=COOC1C=C(C(=O)O)OC1 | 0.17 ± 0.02 | 2.41 ± 0.02 |

Reactions of Oc1ccccc1.[SiH3]c1ccco1

| product | reaction energy (eV) | barrier (eV) |
|---|---|---|
| O=C1C=CC=C[C@@H]1[C@@H]1C=CO[C@H]1[SiH3] | 0.76 ± 0.04 | 1.74 ± 0.04 |
| O=C1C=CC=C[C@@H]1[C@@H]1C=C([SiH3])OC1 | 0.57 ± 0.04 | 1.77 ± 0.04 |
| O[C@]12C=C[C@H](C=C1)[C@@H]1OC([SiH3])=C[C@@H]12 | 0.78 ± 0.04 | 1.82 ± 0.04 |
| OC1=C[C@@H]2C=C[C@H]1[C@H]1OC([SiH3])=C[C@@H]21 | 0.70 ± 0.04 | 1.87 ± 0.04 |
| O=C1C=CC=C[C@@H]1[C@@]1([SiH3])CC=CO1 | 0.70 ± 0.04 | 1.88 ± 0.04 |
| O[C@@]12C=CC=C[C@@H]1[C@]1([SiH3])C=C[C@H]2O1 | 1.07 ± 0.04 | 2.02 ± 0.04 |
| Oc1ccc([C@@H]2C=C[C@@H]([SiH3])O2)cc1 | 0.02 ± 0.04 | 2.49 ± 0.04 |

Reactions of COc1ccco1.Oc1ccccc1

| product | reaction energy (eV) | barrier (eV) |
|---|---|---|
| CO[C@@]1([C@H]2C=CC=CC2=O)CC=CO1 | 0.30 ± 0.03 | 1.56 ± 0.02 |
| CO[C@@]12C=C[C@@H](O1)[C@H]1C=CC=C[C@]12O | 0.80 ± 0.03 | 1.88 ± 0.03 |

Reactions of C=CCc1ccco1.Oc1ccccc1

| product | reaction energy (eV) | barrier (eV) |
|---|---|---|
| C=CC[C@@H]1OC=C[C@H]1[C@H]1C=CC=CC1=O | 0.50 ± 0.03 | 1.86 ± 0.03 |